Lowest calculated barriers found (gas phase, no zero-point energy; products apart; closed-shell steps only; from a machine-learned potential)

From CC#CC(C)CCCC

| product | barrier (kcal/mol) | reaction energy (kcal/mol) | kind |
|---|---|---|---|
| C=CCC.CC=C=CC | 60.2 ± 0.4 | 26.3 ± 0.4 |  |
| CC1=C[C@@H](C)CC[C@H]1C | 80.3 ± 2.0 | -32.3 ± 0.4 |  |
| C#CC.C/C=C/CCC | 108.0 ± 0.4 | 25.8 ± 0.4 |  |

From CCC(=C=S)N(N)CN

| product | barrier (kcal/mol) | reaction energy (kcal/mol) | kind |
|---|---|---|---|
| CC/C(=C\[S-])N(N)C=[NH2+] | 27.4 ± 0.6 | -2.8 ± 0.6 | [1,4] hydrogen shift |
| CCC#CS.N=NCN | 38.1 ± 0.7 | 26.2 ± 0.6 |  |
| C=N.CCC(=C=S)NN | 61.7 ± 0.6 | 22.6 ± 0.7 |  |

From C=C(N)[C@@H]1[C@@H]2COC[C@H]1C2

| product | barrier (kcal/mol) | reaction energy (kcal/mol) | kind |
|---|---|---|---|
| C/C(N)=C/C1CC=COC1 | 58.9 ± 2.1 | -15.3 ± 0.7 |  |

From C=N/C(C#N)=N\N

| product | barrier (kcal/mol) | reaction energy (kcal/mol) | kind |
|---|---|---|---|
| C/N=C(/C#N)N=N | 39.5 ± 0.6 | 14.3 ± 0.5 | [1,5] hydrogen shift |

From CCC(C)(Cl)C(C)(CC)CC

| product | barrier (kcal/mol) | reaction energy (kcal/mol) | kind |
|---|---|---|---|
| C=C(CC)C(C)(CC)CC.Cl | 46.3 ± 0.8 | 16.4 ± 0.8 | loss of hydrogen chloride |
| C/C=C(\C)C(C)(CC)CC.Cl | 47.5 ± 0.8 | 15.3 ± 0.8 | loss of hydrogen chloride |

From CP(CN)C(C)(C)C

| product | barrier (kcal/mol) | reaction energy (kcal/mol) | kind |
|---|---|---|---|
| C=N.CPC(C)(C)C | 67.0 ± 0.6 | 24.1 ± 0.6 |  |
| C=P(C)(N)C(C)(C)C | 77.4 ± 0.6 | 7.1 ± 0.6 | [1,2] shift of a group |
| C=PC(C)(C)C.CN | 110.1 ± 0.6 | 29.0 ± 0.6 | loss of methylamine |